Dissociation: 5 computed examples (gas phase, electronic energies; products in contact; closed-shell steps only; from a machine-learned potential)

(reaction energy, barrier; kJ/mol)
CN/C(C)=C(/NC)SC>>CNC(C)=C=[NH+]C.C[S-]  204 ± 3  236 ± 3
COC(N)Br>>COC=[NH2+].[Br-]  28 ± 2  50 ± 2
CCSNC(=C=O)OCCF>>CC[S-].N=C(C#[O+])OCCF  147 ± 9  159 ± 9
C/C(O)=C/PNOC(C)C>>C/C(O)=C/[PH]#[NH+].CC(C)[O-]  217 ± 9  233 ± 9
CCCS/C(C)=C/CCl>>C=C/C(C)=[S+]\CCC.[Cl-]  152 ± 3  172 ± 3